Calculated reactions, lowest barriers found (gas phase, no zero-point energy; products apart; closed-shell steps only)

Start: O=C(O)CC1CC1
  C=CCCC(=O)O   barrier 69.5 ± 2.0 kcal/mol, ΔE -6.2 ± 0.3 kcal/mol
  C=C(C)CC(=O)O   barrier 71.1 ± 2.0 kcal/mol, ΔE -8.3 ± 0.3 kcal/mol
  O=C1CCCCO1   barrier 72.5 ± 0.3 kcal/mol, ΔE -10.8 ± 0.3 kcal/mol
  OC(O)=CC1CC1   barrier 73.9 ± 0.3 kcal/mol, ΔE 24.0 ± 0.3 kcal/mol  ([1,3] hydrogen shift)
  CC1CC1.O=C=O   barrier 76.0 ± 0.3 kcal/mol, ΔE -5.0 ± 0.3 kcal/mol  (loss of carbon dioxide)
  CC/C=C/C(=O)O   barrier 77.0 ± 2.0 kcal/mol, ΔE -9.2 ± 0.3 kcal/mol
  O.O=C=CC1CC1   barrier 77.7 ± 0.3 kcal/mol, ΔE 37.4 ± 0.3 kcal/mol  (loss of water)
  C1=CC1.C=C(O)O   barrier 87.7 ± 0.3 kcal/mol, ΔE 76.7 ± 0.3 kcal/mol
  O.O=C1C[C@@H]2C[C@H]12   barrier 93.0 ± 0.3 kcal/mol, ΔE 35.0 ± 0.3 kcal/mol  (loss of water)
  OC1(O)C[C@@H]2C[C@@H]21   barrier 94.1 ± 0.3 kcal/mol, ΔE 29.4 ± 0.3 kcal/mol
  OC1(O)CC12CC2   barrier 95.9 ± 0.3 kcal/mol, ΔE 46.3 ± 0.3 kcal/mol
  C=C1CC1.O[C]O   barrier 99.5 ± 0.3 kcal/mol, ΔE 82.7 ± 0.3 kcal/mol